Lowest calculated barriers found (electronic energies, gas phase; reactants and products apart; closed-shell steps only)

**C=C=NC(C)(Cl)C=C**
* C/C(Cl)=C/CCC#N, ΔE = -134 ± 2 kJ/mol, barrier 97 ± 2 kJ/mol
* C=CC(=C)Cl.CC#N, ΔE = -38 ± 2 kJ/mol, barrier 159 ± 2 kJ/mol
* C=C=C(C)Cl.CC#N, ΔE = 22 ± 2 kJ/mol, barrier 204 ± 2 kJ/mol
* C#C/N=C(/C)C=C.Cl, ΔE = 93 ± 2 kJ/mol, barrier 208 ± 2 kJ/mol
* C#CN1[C@@H](C)[C@]1(C)Cl, ΔE = 106 ± 2 kJ/mol, barrier 225 ± 2 kJ/mol


**CC1CC=C1O.OC/C(Br)=C\Br**
* CC1=C(O)[C@@H]([C@@H](Br)[C@@H](Br)CO)C1, ΔE = -137 ± 4 kJ/mol, barrier 116 ± 4 kJ/mol
* CC1=C(O)[C@@H]([C@](Br)(CO)CBr)C1, ΔE = -149 ± 4 kJ/mol, barrier 119 ± 4 kJ/mol
* C[C@@H]1CC[C@@]1(O)OC/C(Br)=C\Br, ΔE = -106 ± 4 kJ/mol, barrier 184 ± 4 kJ/mol


**CC1=CBC(F)(Cl)N(C)C1**
* CC1=C[BH-](F)C(Cl)=[N+](C)C1, ΔE = -107 ± 3 kJ/mol, barrier 26 ± 3 kJ/mol
* CN1C[C@@]2(C)CB2[C@@]1(F)Cl, ΔE = 139 ± 3 kJ/mol, barrier 300 ± 3 kJ/mol


**CBCC(C)(Br)C#CCO**
* CB/C(CO)=C1\CC1(C)Br, ΔE = -1 ± 3 kJ/mol, barrier 98 ± 3 kJ/mol
* CB1CC(C)(Br)C=C1CO, ΔE = -197 ± 3 kJ/mol, barrier 196 ± 3 kJ/mol


**C=CC(CCC)CCOC**
* C/C=C/CCC.C=COC, ΔE = 72 ± 2 kJ/mol, barrier 250 ± 2 kJ/mol
* C/C=C/CCOC.C=CC, ΔE = 89 ± 2 kJ/mol, barrier 252 ± 2 kJ/mol
* C=CC(C=C)CCC.CO, ΔE = 69 ± 2 kJ/mol, barrier 313 ± 2 kJ/mol
* COCC[C@@H]1CCC[C@H]1C, ΔE = -74 ± 2 kJ/mol, barrier 386 ± 2 kJ/mol
* COCC[C@@H]1CC[C@H](C)C1, ΔE = -73 ± 2 kJ/mol, barrier 434 ± 2 kJ/mol
* C#C.CCCCCCOC, ΔE = 159 ± 2 kJ/mol, barrier 487 ± 2 kJ/mol


**CC(=S)C1CC(=N)CO1**
* C/C(S)=C1/CC(=N)CO1, ΔE = -6 ± 3 kJ/mol, barrier 246 ± 3 kJ/mol
* CC(=S)/C=C/C(=N)CO, ΔE = 7 ± 3 kJ/mol, barrier 315 ± 3 kJ/mol
* CC(=S)C1CC(N)=CO1, ΔE = 13 ± 3 kJ/mol, barrier 322 ± 3 kJ/mol
* C/C([S-])=C1/CC(=[NH2+])CO1, ΔE = 159 ± 9 kJ/mol, barrier 336 ± 9 kJ/mol
* C=C(N)CC(=O)C(C)=S, ΔE = -15 ± 3 kJ/mol, barrier 349 ± 9 kJ/mol
* CC(=S)C(C)OCC#N, ΔE = 17 ± 3 kJ/mol, barrier 399 ± 3 kJ/mol


**CB1PC1O.O=C1CC1CF**
* C[BH-]1C(O)P1/[O+]=C1/CC1CF, ΔE = 59 ± 3 kJ/mol, barrier 107 ± 3 kJ/mol


**C/C=C\C#CCl**
* C=CC=C=CCl, ΔE = -14 ± 2 kJ/mol, barrier 198 ± 2 kJ/mol


**CC(=N)C(=O)C(N)F**
* CC(=N)C(=O)C=N.F, ΔE = 62 ± 2 kJ/mol, barrier 197 ± 3 kJ/mol
* CC(=N)[C@@]1(O)N[C@@H]1F, ΔE = 86 ± 2 kJ/mol, barrier 244 ± 2 kJ/mol
* CC(=N)/C(O)=C(/N)F, ΔE = 14 ± 2 kJ/mol, barrier 329 ± 2 kJ/mol
* CC1=N[C@@]1(O)[C@H](N)F, ΔE = 93 ± 2 kJ/mol, barrier 375 ± 2 kJ/mol


**NC1=C=C(Cl)OCC1**
* N=C1C=C(Cl)OCC1, ΔE = -166 ± 2 kJ/mol, barrier 120 ± 2 kJ/mol
* C=C.NC#CC(=O)Cl, ΔE = 45 ± 2 kJ/mol, barrier 162 ± 2 kJ/mol


**C#CC(O)(C=C)C(C)(C)Cl**
* C#CC(O)(C=C)C(=C)C.Cl, ΔE = 92 ± 3 kJ/mol, barrier 203 ± 3 kJ/mol
* C#C/C(O)=C\C.C=C(C)Cl, ΔE = 79 ± 3 kJ/mol, barrier 246 ± 3 kJ/mol
* C=C(C)Cl.C=C=C(O)C=C, ΔE = 84 ± 3 kJ/mol, barrier 249 ± 3 kJ/mol
* C#C.C=C=C(O)C(C)(C)Cl, ΔE = 151 ± 3 kJ/mol, barrier 290 ± 3 kJ/mol
* C#C.C=CC(=O)C(C)(C)Cl, ΔE = 48 ± 3 kJ/mol, barrier 318 ± 3 kJ/mol
* C#CC(=O)C=C.CC(C)Cl, ΔE = 44 ± 3 kJ/mol, barrier 377 ± 3 kJ/mol


**C=C(S)C=C=O**
* O=C1C=C(S)C1, ΔE = -6 ± 2 kJ/mol, barrier 105 ± 2 kJ/mol
* C=C=CC(=O)S, ΔE = 13 ± 2 kJ/mol, barrier 162 ± 2 kJ/mol
* C=C1CC(=O)S1, ΔE = -61 ± 2 kJ/mol, barrier 193 ± 2 kJ/mol
* CC(=S)C=C=O, ΔE = -40 ± 2 kJ/mol, barrier 208 ± 2 kJ/mol
* C#CO.C=C=S, ΔE = 246 ± 2 kJ/mol, barrier 294 ± 2 kJ/mol
* C=C1C=C(O)S1, ΔE = 36 ± 2 kJ/mol, barrier 299 ± 2 kJ/mol